Computed reactions and their energies (gas phase, electronic energies; reactants and products apart; closed-shell steps only; ±4 kJ/mol)

COC(=O)[C@@H]1C(=O)[NH:2]C(=[O:1])[C@H]1CCl → COC(=O)[C@@H]1C(=O)[N:2]=C([OH:1])[C@H]1CCl ([1,3] hydrogen shift): broken N2–H3; formed O1–H3; ΔE = 67 kJ/mol

COC(=O)[C@@H]1C(=O)NC(=O)[C@H:1]1[CH2:2][Cl:3] → COC(=O)C1C(=O)NC(=O)[C:1]1=[CH2:2].[ClH:3] (loss of hydrogen chloride): broken C1–H4, C2–Cl3; formed Cl3–H4; ΔE = 79 kJ/mol

COC([C@@H:1]1C(=O)NC(=O)[C@H]1CCl)=[O:2] → CO/C(=[C:1]1/C(=O)NC(=O)C1CCl)[OH:2] ([1,3] hydrogen shift): broken C1–H3; formed O2–H3; ΔE = 37 kJ/mol

COC([C@@H:1]1C(=O)NC(=O)[C@H:2]1[CH2:4]Cl)=[O:3] → CO/C(=[CH:1]\C(=O)NC(=O)/[CH:2]=[CH:4]/Cl)[OH:3] (rearrangement): broken C1–C2, C4–H5; formed O3–H5; ΔE = 207 kJ/mol

COC(=O)[C@@H]1C(=O)[NH:2][C:1](=O)[C@H:3]1CCl → COC(=O)C(C(=O)[N:2]=[C:1]=O)[CH2:3]CCl (rearrangement): broken C1–C3, N2–H4; formed C3–H4; ΔE = 81 kJ/mol

C1C[SiH]1[CH:2]=[O:1].O1OC([OH:3])=[CH:4]S1 → C1C[SiH]1[C@H:2]([OH:1])[C@@H:4]1SOOC1=[O:3] (addition): broken O3–H5; formed O1–H5, C2–C4; ΔE = -198 kJ/mol